Loss of methanethiol, calculated reaction energy (electronic energies, gas phase; products apart; closed-shell steps only; ±0.7 kcal/mol)

reaction energy in kcal/mol
- CCCC(O)(OCO)SC → CCCC(=O)OCO.CS: -5.9
- CS[C@H]1C=CP[C@@H](COO)C1 → CS.OOCC1CC=CC=P1: +17.8
- CSN(C)NC(C)ON → C/N=N/C(C)ON.CS: +7.5
- CO/C(F)=N/NC(C)SC → C/C=N/N=C(\F)OC.CS: +13.0
- CSC1CCC=C1CCl → CS.ClCC1=CCC=C1: +20.4
- C#C[C@]1(N)CC[C@H](SC)CO1 → C#CC1(N)CC=CCO1.CS: +26.1